Calculated reaction energies (gas phase, electronic energies; reactants and products apart; closed-shell steps only)

reactant: CC(F)[C:2](Cl)=[CH2:1].c1cc([OH:3])[cH:4][nH]1
product: C[C@H](F)[C@@H:2](Cl)[CH2:1][C@@H:4]1NC=CC1=[O:3]
bonds: broken O3–H5; formed C1–C4, C2–H5
reaction energy: -28.3 ± 0.8 kcal/mol

reactant: CC(F)[C:2](Cl)=[CH2:1].O[c:3]1cc[nH:4]c1
product: C[C@@H](F)[C@H:2](Cl)[CH2:1][C@@:3]1(O)C=C[N:4]=C1
bonds: broken N4–H5; formed C1–C3, C2–H5
reaction energy: -6.7 ± 0.8 kcal/mol

reactant: CC(F)[C:2](Cl)=[CH2:1].c1cc([OH:3])c[nH]1
product: C[C@@H](F)[C@@:2](Cl)([CH3:1])[O:3]c1cc[nH]c1
bonds: broken O3–H4; formed C1–H4, C2–O3
reaction energy: -21.4 ± 0.8 kcal/mol

reactant: CC(F)C(Cl)=[CH2:1].Oc1c[cH:2][nH][cH:3]1
product: C[C@@H](F)/C(Cl)=[CH:1]/[C@@H:3]1N[CH2:2]C=C1O
bonds: broken C1–H4; formed C1–C3, H4–C2
reaction energy: -2.1 ± 0.8 kcal/mol

reactant: CC(F)[C:2](Cl)=[CH2:1].c1cc([OH:3])c[nH]1
product: C[C@@H](F)[C@@H:2](Cl)[CH2:1][O:3]c1cc[nH]c1
bonds: broken O3–H4; formed C1–O3, C2–H4
reaction energy: -16.4 ± 0.8 kcal/mol

reactant: C[CH:3]([CH2:2]C(CO)=[CH2:1])[CH3:4]
product: C[CH:3]=[CH2:4].OCC([CH3:1])=[CH2:2]
bonds: broken C2–C3, C4–H5; formed C1–H5
reaction energy: 24.1 ± 0.3 kcal/mol

reactant: CC(C)C[C:2](C[OH:3])=[CH2:1]
product: CC(C)C[C:2]1([CH3:1])C[O:3]1
bonds: broken O3–H4; formed C1–H4, C2–O3
reaction energy: 8.6 ± 0.3 kcal/mol

reactant: CC(C)C[C:2](=[CH2:1])[CH2:3]O
product: CC(C)C[C@H:2]1[CH2:1][C@H:3]1O
bonds: broken C3–H4; formed C1–C3, C2–H4
reaction energy: 8.0 ± 0.3 kcal/mol

reactant: CC(C)[CH2:3][C:2](CO)=[CH2:1]
product: CC(C)[C@@H:3]1[CH2:1][C@@H:2]1CO
bonds: broken C3–H4; formed C1–C3, C2–H4
reaction energy: 7.2 ± 0.3 kcal/mol

reactant: CC(C)C[C:2](=[CH2:1])[CH2:3][OH:4]
product: CC(C)C[C:2]1([OH:4])[CH2:1][CH2:3]1
bonds: broken C3–O4; formed C1–C3, C2–O4
reaction energy: 5.3 ± 0.3 kcal/mol

reactant: [O-]/C=C/[CH:1]1[CH2:2][CH2:3]1
product: [O-]/C=C/[CH2:1][CH:3]=[CH2:2]
bonds: broken C1–C2, C3–H4; formed C1–H4
reaction energy: -7.3 ± 0.2 kcal/mol

reactant: C(=[CH:1]\C1CC1)/[O-:2]
product: C(=[C-:1]\C1CC1)/[OH:2]
bonds: broken C1–H3; formed O2–H3
reaction energy: 34.6 ± 0.2 kcal/mol

reactant: C(/C1CC1)=[CH:1]\[O-:2]
product: C(/C1CC1)=[C-:1]\[OH:2]
bonds: broken C1–H3; formed O2–H3
reaction energy: 38.6 ± 0.3 kcal/mol

reactant: C(=C\[O-:1])/C1C[CH2:2]1
product: C(=C\[OH:1])/C1C[CH-:2]1
bonds: broken C2–H3; formed O1–H3
reaction energy: 49.0 ± 0.2 kcal/mol